Calculated reactions, lowest barriers found (gas phase, no zero-point energy; products apart; machine-learned potential, ±0.8 kcal/mol)

reaction, barrier, reaction energy (kcal/mol)
S=C(N1CS[SiH2]1)C1(Cl)CS1 -> [S-][SiH2][N+]1=C(C2(Cl)CS2)SC1 | 32.2 | 21.9
S=C(N1CS[SiH2]1)C1(Cl)CS1 -> C=C(Cl)C(=S)N1CS[SiH]1S | 35.5 | -28.0
CC(=O)C(C)(CCl)OC(=O)Br -> C=C(CCl)C(C)=O.O=C(O)Br | 44.6 | 15.1
CC(=O)C(C)(CCl)OC(=O)Br -> CC(=O)/C(C)=C\Cl.O=C(O)Br | 47.2 | 16.4
CC(=O)C(C)(CCl)OC(=O)Br -> C=C1O[C@](O)(Br)O[C@]1(C)CCl | 61.9 | 15.2
CC(=O)C(C)(CCl)OC(=O)Br -> Br.CC1(CCl)OC(=O)CC1=O | 73.7 | -0.2
CC(C)=C(/C=C/O)OOBr -> CC(C)(OBr)C(=O)/C=C/O | 4.5 | -70.7